Isomers by computed energy, kJ/mol (gas phase, no zero-point energy; best shapes found; ±2 kJ/mol)

OC1=NC(Br)C1 < C=N/C(O)=C\Br < O[C]/C=N/CBr < OC1=CN1CBr
0, 43, 222, 273

N/C(CS)=C(/S)Cl < NC(CS)C(=S)Cl < NC(S)CC(=S)Cl < N[C@@H]1CS[C@@]1(S)Cl < SC[C@@H]1N[C@@]1(S)Cl < [S-][C@@](S)(Cl)[C@@H]1C[NH2+]1
0, 9, 12, 17, 83, 145

CN1C(=N)NC(=N)C1(N)CN < CN(C(=N)N)C(N)(C#N)CN < CN(C(=N)N)C1(N)CNC1=N
0, 70, 111

CNC(C)C(=N)Cl < CNC(Cl)C(C)=N < CN/C(Cl)=C(/C)N < C=C(N)C(Cl)NC
0, 1, 13, 31